Calculated reactions (electronic energies, gas phase; relative to separate molecules; closed-shell steps only; from a machine-learned potential, ±0.6 kcal/mol)

O=C(O)CC(=O)Cc1ccco1

| product | barrier (kcal/mol) | kind |
|---|---|---|
| C=C(O)Cc1ccco1.O=C=O | 28.6 | loss of carbon dioxide |
| O=C1C=C(O)OC2(CC=CO2)C1 | 55.4 |  |
| O=C1C[C@]23C=C[C@H](O2)[C@](O)(C1)O3 | 73.3 |  |
| CC(=O)Cc1ccco1.O=C=O | 74.8 | loss of carbon dioxide |
| O=C(O)C[C@H]1C=C2OC=C[C@@H]2O1 | 75.4 |  |
| Cc1ccco1.O=C=CC(=O)O | 90.8 |  |

CCC(C)(C)O/N=C(\N)O

| product | barrier (kcal/mol) | kind |
|---|---|---|
| CCC(C)(C)ONC(N)=O | 36.5 | [1,3] hydrogen shift |
| CCC(C)(C)ONC(=N)O | 68.5 |  |
| C=C(C)CC.NC(O)N=O | 70.5 |  |
| CC=C(C)C.NC(O)N=O | 70.7 |  |
| CCC(C)C.N=C(O)N=O | 72.6 |  |

C=C(S)C1=NC1=O.COPC(C)F

| product | barrier (kcal/mol) | kind |
|---|---|---|
| COP(C[C@H](S)C1=NC1=O)[C@H](C)F | 56.1 | addition |